Calculated reactions, lowest barriers found (gas phase, electronic energies; from a machine-learned potential, ±0.6 kcal/mol)

Reactions of C#C/C(C)=C(\C)C(=C)N
* C=C=C(C)C(=C)C(=C)N, Ea = 50.1 kcal/mol, reaction energy 2.1 kcal/mol  ([1,5] hydrogen shift)
* C#C/C(C)=C(\C)C(C)=N, Ea = 63.1 kcal/mol, reaction energy -3.5 kcal/mol  ([1,3] hydrogen shift)
* C=C=C(C)C1(C)C=C1N, Ea = 91.8 kcal/mol, reaction energy 30.9 kcal/mol